Easiest reactions found, calculated (electronic energies, gas phase; products apart; closed-shell steps only; machine-learned potential, ±2 kJ/mol)

From C=NC(N)(Cl)SC=N
1. C=NC(=N)SC=N.Cl; barrier 87 kJ/mol, ΔE = 38 kJ/mol
2. N/C(Cl)=N\CNC=S; barrier 132 kJ/mol, ΔE = -96 kJ/mol
3. C/N=C(\N)Cl.N=C=S; barrier 163 kJ/mol, ΔE = -38 kJ/mol
4. C=NC(=N)Cl.NC=S; barrier 168 kJ/mol, ΔE = 15 kJ/mol
5. NC1=NCNC(Cl)S1; barrier 179 kJ/mol, ΔE = -101 kJ/mol


From CC1SC(=S)CSN1C
1. C=CN(C)SCC(=S)S; barrier 154 kJ/mol, ΔE = 70 kJ/mol
2. CNC(C)SC(=S)C=S; barrier 204 kJ/mol, ΔE = 45 kJ/mol
3. CC(=S)N(C)SCC=S; barrier 238 kJ/mol, ΔE = 44 kJ/mol
4. CC1SC(S)=CSN1C; barrier 258 kJ/mol, ΔE = 9 kJ/mol
5. CC(S)N(C)SC=C=S; barrier 274 kJ/mol, ΔE = 99 kJ/mol


From N[C@@H]1OCCO[C@@H]1O
1. NC(C=O)OCCO; barrier 207 kJ/mol, ΔE = 48 kJ/mol
2. N=CC(O)OCCO; barrier 264 kJ/mol, ΔE = 49 kJ/mol
3. N/C=C(/O)OCCO; barrier 296 kJ/mol, ΔE = 73 kJ/mol
4. OC(O)C1NCCO1; barrier 313 kJ/mol, ΔE = -5 kJ/mol
5. C=CO[C@H](O)[C@H](N)O; barrier 367 kJ/mol, ΔE = 44 kJ/mol
6. C=COC(N)C(O)O; barrier 370 kJ/mol, ΔE = 28 kJ/mol
7. N/C(=C/O)OCCO; barrier 386 kJ/mol, ΔE = 81 kJ/mol


From CNC1=C(N)CCC1(C)S
1. C.CNC1=C(S)CC=C1N; barrier 314 kJ/mol, ΔE = 62 kJ/mol
2. CC/C(N)=C(/NC)C(C)=S; barrier 315 kJ/mol, ΔE = 31 kJ/mol